Calculated reactions, lowest barriers found (electronic energies, gas phase; reactants and products apart)

reactant: C=[N+]=[N-].CC=O
product: CC1CN=NO1
reaction energy: -49 ± 2 kJ/mol
barrier: 57 ± 2 kJ/mol

reactant: C=[N+]=[N-].CC=O
product: CC1N=NCO1
reaction energy: -103 ± 2 kJ/mol
barrier: 80 ± 2 kJ/mol

reactant: C=[N+]=[N-].CC=O
product: C=NN1OC1C
reaction energy: 102 ± 2 kJ/mol
barrier: 136 ± 2 kJ/mol

reactant: C=[N+]=[N-].CC=O
product: C#[N+][N-]C(C)O
reaction energy: 43 ± 2 kJ/mol
barrier: 158 ± 2 kJ/mol

---

reactant: C=[N+]=[N-].CC(=O)c1ccco1
product: CC1(c2ccco2)CN=NO1
reaction energy: -23 ± 3 kJ/mol
barrier: 69 ± 3 kJ/mol

reactant: C=[N+]=[N-].CC(=O)c1ccco1
product: CC(=O)[C@@]12N=NC[C@@H]1C=CO2
reaction energy: -80 ± 3 kJ/mol
barrier: 76 ± 3 kJ/mol

reactant: C=[N+]=[N-].CC(=O)c1ccco1
product: CC(=O)C1=C[C@@H]2N=NC[C@@H]2O1
reaction energy: -81 ± 3 kJ/mol
barrier: 86 ± 3 kJ/mol

reactant: C=[N+]=[N-].CC(=O)c1ccco1
product: CC1(c2ccco2)N=NCO1
reaction energy: -78 ± 3 kJ/mol
barrier: 90 ± 3 kJ/mol

reactant: C=[N+]=[N-].CC(=O)c1ccco1
product: CC1(c2ccco2)CO1.N#N
reaction energy: -185 ± 3 kJ/mol
barrier: 93 ± 3 kJ/mol

reactant: C=[N+]=[N-].CC(=O)c1ccco1
product: CC(=O)C1=C[C@@H]2CN=N[C@@H]2O1
reaction energy: -83 ± 3 kJ/mol
barrier: 99 ± 3 kJ/mol

reactant: C=[N+]=[N-].CC(=O)c1ccco1
product: CC(=O)[C@@H]1C=C[C@@H](C=[N+]=[N-])O1
reaction energy: -6 ± 3 kJ/mol
barrier: 183 ± 3 kJ/mol

reactant: C=[N+]=[N-].CC(=O)c1ccco1
product: C#[N+][N-]C1CC=C(C(C)=O)O1
reaction energy: 84 ± 3 kJ/mol
barrier: 204 ± 3 kJ/mol

reactant: C=[N+]=[N-].CC(=O)c1ccco1
product: C=NNCC(=O)c1ccco1
reaction energy: -56 ± 3 kJ/mol
barrier: 216 ± 3 kJ/mol

---

reactant: C=C(C)CC=O.CNC
product: C=C(C)CC(O)N(C)C
reaction energy: -64 ± 3 kJ/mol
barrier: 99 ± 3 kJ/mol

reactant: C=C(C)CC=O.CNC
product: CN(C)C(C)(C)CC=O
reaction energy: -72 ± 3 kJ/mol
barrier: 195 ± 3 kJ/mol

reactant: C=C(C)CC=O.CNC
product: CC(CC=O)CN(C)C
reaction energy: -87 ± 3 kJ/mol
barrier: 206 ± 3 kJ/mol

---

reactant: CC(=O)c1ccncc1.CNC
product: CN(C)C(C)(O)c1ccncc1
reaction energy: -41 ± 4 kJ/mol
barrier: 108 ± 4 kJ/mol

reactant: CC(=O)c1ccncc1.CNC
product: CC(=O)C1(N(C)C)C=CNC=C1
reaction energy: 40 ± 4 kJ/mol
barrier: 222 ± 4 kJ/mol

reactant: CC(=O)c1ccncc1.CNC
product: CNCC1C=NCC=C1C(C)=O
reaction energy: 23 ± 4 kJ/mol
barrier: 254 ± 4 kJ/mol

reactant: CC(=O)c1ccncc1.CNC
product: C.CN(C)C(=O)c1ccncc1
reaction energy: -61 ± 4 kJ/mol
barrier: 275 ± 4 kJ/mol

---

reactant: CC=O.CNC
product: CC(O)N(C)C
reaction energy: -62 ± 2 kJ/mol
barrier: 96 ± 2 kJ/mol

reactant: CC=O.CNC
product: C.CN(C)C=O
reaction energy: -85 ± 2 kJ/mol
barrier: 251 ± 2 kJ/mol

reactant: CC=O.CNC
product: CNC(C)OC
reaction energy: -41 ± 2 kJ/mol
barrier: 258 ± 2 kJ/mol

reactant: CC=O.CNC
product: CNCC(C)O
reaction energy: -75 ± 2 kJ/mol
barrier: 311 ± 2 kJ/mol

---

reactant: CC(=O)CF.CNC
product: CN(C)C(C)(O)CF
reaction energy: -49 ± 2 kJ/mol
barrier: 109 ± 2 kJ/mol

reactant: CC(=O)CF.CNC
product: CC(=O)N(C)C.CF
reaction energy: -60 ± 2 kJ/mol
barrier: 253 ± 2 kJ/mol

reactant: CC(=O)CF.CNC
product: C.CN(C)C(=O)CF
reaction energy: -64 ± 2 kJ/mol
barrier: 254 ± 2 kJ/mol

reactant: CC(=O)CF.CNC
product: CF.CNCC(C)=O
reaction energy: -6 ± 2 kJ/mol
barrier: 372 ± 2 kJ/mol